Calculated reactions, lowest barriers found (gas phase, electronic energies; products apart; ±0.6 kcal/mol)

Reactant: O=C1C=CNC1(O)S
Product: O=C1CC=[NH+]C1(O)[S-]
Reaction energy: 21.5 kcal/mol
Barrier: 35.2 kcal/mol

Reactant: O=C1C=CNC1(O)S
Product: O=C1C=CNC1=O.S
Reaction energy: 6.2 kcal/mol
Barrier: 36.8 kcal/mol

Reactant: O=C1C=CNC1(O)S
Product: O.O=C1C=CNC1=S
Reaction energy: 6.0 kcal/mol
Barrier: 37.8 kcal/mol

Reactant: O=C1C=CNC1(O)S
Product: N=C/C=C(/O)C(=O)S
Reaction energy: 9.6 kcal/mol
Barrier: 43.5 kcal/mol

Reactant: O=C1C=CNC1(O)S
Product: N=CCC(=O)C(=O)S
Reaction energy: 4.0 kcal/mol
Barrier: 50.9 kcal/mol

Reactant: O=C1C=CNC1(O)S
Product: O[C@@]1(S)N2C=C[C@]21O
Reaction energy: 67.0 kcal/mol
Barrier: 108.9 kcal/mol

Reactant: O=C1C=CNC1(O)S
Product: O[C@]1(S)N2C=C[C@]21O
Reaction energy: 64.7 kcal/mol
Barrier: 109.9 kcal/mol

Reactant: COC(C)(O)CN
Product: CC(=O)CN.CO
Reaction energy: 14.5 kcal/mol
Barrier: 46.9 kcal/mol

Reactant: COC(C)(O)CN
Product: C=C(O)CN.CO
Reaction energy: 24.4 kcal/mol
Barrier: 69.8 kcal/mol

Reactant: COC(C)(O)CN
Product: C=C(CN)OC.O
Reaction energy: 21.9 kcal/mol
Barrier: 73.2 kcal/mol

Reactant: COC(C)(O)CN
Product: C.COC(=O)CN
Reaction energy: -0.9 kcal/mol
Barrier: 82.0 kcal/mol

Reactant: COC(C)(O)CN
Product: CO[C@@H](C)[C@H](N)O
Reaction energy: 5.2 kcal/mol
Barrier: 97.4 kcal/mol